Calculated start, saddle point and product (electronic energies, gas phase; ±0.5 kcal/mol)

CC[SiH2]CB(C)C → CBC[SiH](C)CC

22
reactant, positions in Å
C -1.53 2.78 -0.65
C -1.41 2.13 0.73
Si -0.04 0.87 0.84
C -0.29 -0.53 -0.40
B 0.80 -1.60 -0.15
C 0.57 -2.76 0.88
C 2.17 -1.52 -0.92
H -1.78 2.04 -1.41
H -2.30 3.55 -0.67
H -0.59 3.24 -0.95
H -1.22 2.90 1.49
H -2.35 1.66 1.01
H 1.25 1.53 0.56
H 0.03 0.31 2.22
H -0.23 -0.06 -1.38
H -1.31 -0.89 -0.23
H 0.66 -3.73 0.38
H 1.35 -2.76 1.64
H -0.40 -2.74 1.39
H 2.43 -0.51 -1.23
H 2.04 -2.10 -1.85
H 3.01 -1.97 -0.39

22
transition state, 41.4 kcal/mol above the reactant
C -1.24 3.10 0.07
C -0.85 1.78 0.75
Si 0.01 0.63 -0.44
C -0.61 -0.84 -1.18
B 0.32 -1.32 0.16
C 0.31 -2.89 0.46
C 1.92 -0.74 0.08
H -1.93 2.93 -0.75
H -1.72 3.77 0.78
H -0.36 3.61 -0.33
H -0.18 1.96 1.59
H -1.72 1.26 1.15
H 1.03 1.41 -1.17
H -0.20 -0.68 1.10
H -0.20 -1.14 -2.14
H -1.65 -1.12 -1.05
H 0.82 -3.42 -0.35
H 0.82 -3.13 1.39
H -0.70 -3.28 0.52
H 2.22 0.27 0.37
H 2.37 -0.93 -0.90
H 2.40 -1.39 0.82

22
product, +0.7 kcal/mol relative to the reactant
C -1.54 2.31 0.45
C -0.17 1.76 0.84
Si 0.64 0.76 -0.52
C -0.54 -0.60 -1.12
B -0.75 -1.60 0.04
C 0.07 -2.91 0.19
C 2.26 0.03 0.06
H -2.26 1.50 0.29
H -1.95 2.95 1.23
H -1.49 2.89 -0.47
H 0.51 2.58 1.10
H -0.25 1.14 1.73
H 0.90 1.65 -1.67
H -1.56 -1.33 0.88
H -0.07 -1.04 -2.00
H -1.44 -0.06 -1.41
H 0.87 -3.04 -0.53
H 0.48 -3.03 1.20
H -0.62 -3.75 0.07
H 2.94 0.81 0.40
H 2.75 -0.53 -0.74
H 2.10 -0.66 0.89

Changing bonds at start, saddle and product (Å; atoms numbered as listed): Si3–H14 1.48, 2.04, 3.35; B5–C7 1.57, 1.71, 3.42; Si3–C7 3.70, 2.41, 1.87; B5–H14 3.14, 1.25, 1.20